Computed reactions and barriers (electronic energies, gas phase; products apart; closed-shell steps only)

reactant: C=NC#CC(=[O:1])[NH:2]C
product: C=NC#C/C([OH:1])=[N:2]\C
bonds: broken N2-H3; formed O1-H3
reaction energy: +11.6 ± 0.6 kcal/mol
barrier: 44.9 ± 0.6 kcal/mol

reactant: CNC(C#CN=[CH2:1])=[O:2]
product: CNC1=C=C=N[CH2:1][O:2]1
bonds: formed C1-O2
reaction energy: +40.0 ± 0.6 kcal/mol
barrier: 46.8 ± 0.6 kcal/mol

reactant: C=N[C:1]#C[C:2](=O)[NH:3][CH3:4]
product: C=N[CH:1]=C=[C:2]=O.[NH:3]=[CH2:4]
bonds: broken C2-N3, C4-H5; formed C1-H5
reaction energy: +33.8 ± 0.6 kcal/mol
barrier: 55.6 ± 0.6 kcal/mol

reactant: C[NH:3][C:2](=O)C#CN=[CH2:1]
product: C[NH:3][CH2:1]N=C=C=[C:2]=O
bonds: broken C2-N3; formed C1-N3
reaction energy: -1.2 ± 0.6 kcal/mol
barrier: 60.2 ± 0.6 kcal/mol

reactant: C=NC#[C:1]C(=O)[NH:2]C
product: C=[N+]=C=[CH:1]/C([O-])=[N:2]/C
bonds: broken N2-H3; formed C1-H3
reaction energy: +43.9 ± 2.1 kcal/mol
barrier: 65.0 ± 0.6 kcal/mol

reactant: C=C1CCC(=O)[C:1]1([Br:2])[CH2:3][CH3:4]
product: C=C1CCC(=O)[C:1]1([CH2:3][Br:2])[CH3:4]
bonds: broken C1-Br2, C3-C4; formed C1-C4, Br2-C3
reaction energy: +0.3 ± 0.7 kcal/mol
barrier: 67.0 ± 0.7 kcal/mol

reactant: O=C1CC[C:2](=[CH2:1])[C:3]1(C[CH3:5])[Br:4]
product: O=C1CC[C:2]([CH3:1])([Br:4])[C:3]12C[CH2:5]2
bonds: broken C3-Br4, C5-H6; formed C1-H6, C2-Br4, C3-C5
reaction energy: +0.2 ± 0.7 kcal/mol
barrier: 68.1 ± 2.1 kcal/mol

reactant: C=C1C[CH2:1]C(=[O:2])C1(Br)CC
product: C=C1C[CH:1]=C([OH:2])C1(Br)CC
bonds: broken C1-H3; formed O2-H3
reaction energy: +8.8 ± 0.7 kcal/mol
barrier: 76.1 ± 0.7 kcal/mol

reactant: CCC1(Br)C(=O)[CH2:3]C[C:2]1=[CH2:1]
product: CC[C@]1(Br)C(=O)[C@H:3]2C[C@@:2]12[CH3:1]
bonds: broken C3-H4; formed C1-H4, C2-C3
reaction energy: +22.6 ± 0.7 kcal/mol
barrier: 88.5 ± 2.1 kcal/mol

reactant: [SiH3][C@H:2]1C=[CH:1][C@@H](Oc2ccccc2)[CH:4]=[CH:3]1
product: [SiH3][C:2]1=C[C@H:1]2[C@@H](Oc3ccccc3)[C@H:4]2[CH2:3]1
bonds: broken C2-H5; formed C1-C4, C3-H5
reaction energy: +8.9 ± 1.0 kcal/mol
barrier: 56.6 ± 1.0 kcal/mol

reactant: [SiH3][C@H]1[CH:1]=C[C@@H:4](Oc2ccccc2)[CH:3]=[CH:2]1
product: [SiH3][C@H]1[C@H:1]2C=[C:4](Oc3ccccc3)[CH2:3][C@@H:2]12
bonds: broken C4-H5; formed C1-C2, C3-H5
reaction energy: +8.0 ± 1.0 kcal/mol
barrier: 72.1 ± 1.0 kcal/mol

reactant: C1=C[CH:2]([Br:3])C=C[CH2:1]1
product: [BrH:3].c1c[cH:2]cc[cH:1]1
bonds: broken C1-H4, C2-Br3; formed Br3-H4
reaction energy: -13.4 ± 0.6 kcal/mol
barrier: 25.8 ± 0.5 kcal/mol

reactant: C1=C[CH:2]([Br:3])C=[CH:1]C1
product: C1=C[CH:2]=C[CH:1]([Br:3])C1
bonds: broken C2-Br3; formed C1-Br3
reaction energy: -0.5 ± 0.5 kcal/mol
barrier: 35.6 ± 2.1 kcal/mol

reactant: Br[CH:4]1C=[CH:3]C[CH:2]=[CH:1]1
product: Br[C:4]1=C[C@@H:3]2C[C@@H:2]2[CH2:1]1
bonds: broken C4-H5; formed C1-H5, C2-C3
reaction energy: +13.4 ± 0.5 kcal/mol
barrier: 70.4 ± 0.5 kcal/mol